Computed reactions, easiest found (gas phase, no zero-point energy; reactants and products apart; closed-shell steps only; machine-learned potential)

Reactions of C=CC(S/C=C/C(=C)C)c1ccccc1
  C=C(C)C(C=S)C/C=C\c1ccccc1   reaction energy +0.12 ± 0.05 eV, Ea = 1.56 ± 0.05 eV

* * *

Reactions of CNN([SiH3])CC(C)C
  C[NH2+]N([SiH2-])CC(C)C   reaction energy +2.00 ± 0.02 eV, Ea = 2.32 ± 0.02 eV
  CC(C)/C=N/[SiH3].CN   reaction energy -0.29 ± 0.02 eV, Ea = 3.05 ± 0.02 eV
  C=N.CC(C)CN[SiH3]   reaction energy -0.21 ± 0.02 eV, Ea = 3.13 ± 0.02 eV
  C.CC(C)C[N+](=N)[SiH2-]   reaction energy +1.65 ± 0.02 eV, Ea = 3.19 ± 0.09 eV
  CCC(C)N([SiH3])NC   reaction energy +0.06 ± 0.02 eV, Ea = 4.86 ± 0.02 eV

* * *

Reactions of C/C=C(/C)C#CC=C=C(C)O
  C/C=C(C)\C=C1C=C/1C(C)=O   reaction energy +0.06 ± 0.02 eV, Ea = 1.81 ± 0.02 eV
  CC1=C=C2/C(=C(/C)O)[C@@H]2[C@@H]1C   reaction energy +2.27 ± 0.09 eV, Ea = 3.80 ± 0.02 eV

* * *

Reactions of C/C(S)=C(/CCO)C(C)O
  CC(=S)[C@@H](CCO)[C@@H](C)O   reaction energy -0.05 ± 0.03 eV, Ea = 2.13 ± 0.03 eV
  C=C([C@@H](C)O)[C@@H](C)S.C=O   reaction energy +0.93 ± 0.03 eV, Ea = 2.22 ± 0.03 eV
  C/C=C(/CCO)C(C)=S.O   reaction energy +0.43 ± 0.03 eV, Ea = 2.64 ± 0.03 eV
  C=C/C(CCO)=C(\C)S.O   reaction energy +0.48 ± 0.03 eV, Ea = 2.88 ± 0.03 eV
  C=C(C(C)=S)C(C)O.CO   reaction energy +0.93 ± 0.03 eV, Ea = 2.99 ± 0.03 eV
  C=C(S)/C(=C\C)CCO.O   reaction energy +0.69 ± 0.03 eV, Ea = 3.05 ± 0.03 eV
  C=C/C(=C(/C)S)C(C)O.O   reaction energy +0.55 ± 0.03 eV, Ea = 3.11 ± 0.03 eV
  C/C(S)=C(/C)C(C)O.C=O   reaction energy +0.86 ± 0.03 eV, Ea = 3.94 ± 0.03 eV
  C.CC(O)C(=C=S)CCO   reaction energy +0.93 ± 0.03 eV, Ea = 4.36 ± 0.03 eV

* * *

Reactions of C=CC(N)S/C=C/CC(=O)O
  N/C=C\CC(C=S)CC(=O)O   reaction energy -0.41 ± 0.03 eV, Ea = 1.09 ± 0.03 eV
  C=CC=N.O=C(O)CCC=S   reaction energy +0.65 ± 0.03 eV, Ea = 1.45 ± 0.03 eV
  C/C=C/N.O=C(O)CC=C=S   reaction energy +0.86 ± 0.03 eV, Ea = 1.69 ± 0.03 eV
  C=CC=N.O=C(O)C/C=C/S   reaction energy +0.71 ± 0.03 eV, Ea = 1.76 ± 0.04 eV
  C[C@@H]1N[C@H]1S/C=C/CC(=O)O   reaction energy +0.37 ± 0.03 eV, Ea = 3.47 ± 0.03 eV

* * *

Reactions of CC(S)CCOCO
  C=O.CC(S)CCO   reaction energy +0.72 ± 0.02 eV, Ea = 2.06 ± 0.02 eV
  C=CCCOCO.S   reaction energy +0.97 ± 0.02 eV, Ea = 2.94 ± 0.03 eV
  CC(S)CC=O.CO   reaction energy +0.49 ± 0.02 eV, Ea = 3.53 ± 0.02 eV
  CC=S.CCOCO   reaction energy +0.89 ± 0.02 eV, Ea = 3.72 ± 0.02 eV
  C.OCOCCC=S   reaction energy +0.89 ± 0.02 eV, Ea = 3.94 ± 0.09 eV

* * *

Reactions of CCC1C[S+]=C(O)[BH-]1S
  CCC1CSC(=O)[BH-]1[SH2+]   reaction energy +0.43 ± 0.03 eV, Ea = 0.48 ± 0.03 eV
  CCC1C[SH+]C2(O)S[BH-]12   reaction energy +1.39 ± 0.03 eV, Ea = 1.90 ± 0.03 eV
  CCC1CSC2([OH2+])S[BH-]12   reaction energy +2.02 ± 0.03 eV, Ea = 2.27 ± 0.03 eV

* * *

Reactions of FCC=C=S.[SiH3]C1C=CC1
  FC/C=C\S[SiH2]C1C=CC1   reaction energy -2.05 ± 0.03 eV, Ea = 0.89 ± 0.03 eV

* * *

Reactions of C=[B-](O)C#[O+].CC1BOCO1
  C=[B-](C#[O+])OBOCOCC   reaction energy -1.65 ± 0.03 eV, Ea = 1.40 ± 0.03 eV
  CC1BOCCB(O)C(=O)O1   reaction energy -2.11 ± 0.03 eV, Ea = 2.19 ± 0.03 eV

* * *

Reactions of CC1=C(N)OC(C)(Cl)CS1
  CC1=CSC(C)=C(N)O1.Cl   reaction energy +0.80 ± 0.03 eV, Ea = 1.67 ± 0.03 eV
  C=C1CSC(C)=C(N)O1.Cl   reaction energy +0.90 ± 0.03 eV, Ea = 1.91 ± 0.03 eV
  C/C(Cl)=C\SC(C)C(N)=O   reaction energy -0.36 ± 0.03 eV, Ea = 2.53 ± 0.03 eV
  C[C@@H]1SC[C@](C)(Cl)OC1=N   reaction energy -0.08 ± 0.03 eV, Ea = 2.74 ± 0.03 eV
  CC(=C=N)SCC(C)(O)Cl   reaction energy +0.84 ± 0.03 eV, Ea = 2.88 ± 0.03 eV
  C=C(Cl)CS/C(C)=C(/N)O   reaction energy +0.41 ± 0.03 eV, Ea = 2.93 ± 0.03 eV

* * *

Reactions of C=C=C(C)/C(N)=N/S
  C#C/C(C)=C(/N)NS   reaction energy +0.54 ± 0.02 eV, Ea = 2.15 ± 0.02 eV
  CC1=C(C)[N+]([S-])=C1N   reaction energy +0.96 ± 0.02 eV, Ea = 2.38 ± 0.03 eV

* * *

Reactions of C/N=C(/O)CCON
  CNC(=O)CCON   reaction energy -0.61 ± 0.02 eV, Ea = 1.42 ± 0.02 eV